Calculated relative energies of isomers, kJ/mol (gas phase, no zero-point energy; best shapes found; machine-learned potential)

CSC(BN)CCSN  0
C[BH-]1C(CCSN)[S+]1N  150 ± 3
CBC(CCSN)[NH2+][S-]  227 ± 3
C[BH-](CCCSN)[S+]=N  270 ± 3

C[C@@]12C[C@]1(O)CCP2  0
C/C=C(/O)CC(C)=P  21 ± 2
C=C(P)C/C(O)=C\C  33 ± 2
C=C[C@@]1(O)C[C@@]1(C)P  80 ± 2
C=C=C(O)CC(C)P  97 ± 2

N#CC1NC1=O  0
O=C1C=C=NN1  186 ± 9
OC1=NN=C=C1  266 ± 9

CC[C@@H](Cl)[C@@]1(N)CS1  0
CCC(Cl)C(=N)CS  0
CC/C(Cl)=C(\N)CS  8 ± 2